[R]CC(=O)C=C(O)C#CC ([1,5] hydrogen shift): computed barriers for 5 substituents R (electronic energies, gas phase; lowest routes found; machine-learned potential, ±0.5 kcal/mol)

R = tert-butyl: CC#C/C(O)=C/C(=O)CC(C)(C)C → CC#CC(=O)/C=C(\O)CC(C)(C)C

barrier relative to R = H, reaction energy (kcal/mol)
fluoro: -0.1, +0.6
tert-butyl: -0.7, -0.1
oxiranyl: +0.6, +0.2
H: 0.0, -0.2
cyclopropyl: +0.1, -0.4
(R = H: 3.9 kcal/mol)